Calculated reaction energies (electronic energies, gas phase; reactants and products apart; closed-shell steps only)

From N#Cc1ccc(C[N+]#N)cc1

| product | reaction energy (kJ/mol) | kind |
|---|---|---|
| N#CC1C=CC(=C[N+]#N)C=C1 | +89 ± 3 | [1,5] hydrogen shift |


From O[C@H]1N[C@@H](Cl)O1

| product | reaction energy (kJ/mol) | kind |
|---|---|---|
| N=CO.O=CCl | -20 ± 2 | retro-[2+2] cycloaddition |
| N=CCl.O=CO | -39 ± 2 | retro-[2+2] cycloaddition |
| O=CNC(O)Cl | -97 ± 2 |  |


From C=C(C)COB(O)O

| product | reaction energy (kJ/mol) | kind |
|---|---|---|
| CC1(C)COB(O)O1 | -51 ± 2 |  |
| C=C1COB(O)C1.O | +137 ± 2 | loss of water |
| C=C(C)C=O.OBO | +183 ± 2 |  |
| CC1COB(O)OC1 | -39 ± 2 |  |
| CC(C)=COB(O)O | -28 ± 2 | [1,3] hydrogen shift |
| C=C(CO)CB(O)O | +108 ± 2 |  |
| C=C(CC)OB(O)O | -19 ± 2 |  |


From C=C=NC(C)Br.[C-]#[N+]CC(=O)F

| product | reaction energy (kJ/mol) | kind |
|---|---|---|
| [C-]#[N+]/C=C(/F)O/C(C)=N\C(C)Br | -35 ± 4 | addition |
| [CH]N(CC(=O)F)C(=C)/N=C(/C)Br | +27 ± 4 | addition |
| C=N[C]/C(CC(=O)F)=N/C(C)Br | -26 ± 4 |  |
| [C-]#[N+]CC(=C)N(C(=O)F)C(C)Br | -145 ± 4 |  |


From C=C1C=C2OC=C(O1)C2S

| product | reaction energy (kJ/mol) | kind |
|---|---|---|
| C=C1C=C2[C@H](S)[C@]2(C=O)O1 | -219 ± 3 | [1,3] shift of a group |
| C=C=C[C@]12O[C@H]1C(=O)[C@@H]2S | -231 ± 3 | [3,3] sigmatropic shift |


From C=C1C[C@H](F)[C@H](NN)O1

| product | reaction energy (kJ/mol) | kind |
|---|---|---|
| CC(=O)CC(F)/C=N/N | -34 ± 3 |  |
| CC(=O)CC(F)/C=N\N | -36 ± 3 |  |
| C[C@]12C[C@H](F)[C@H](NN1)O2 | -37 ± 3 |  |
| C=CCC(F)C(=O)NN | -54 ± 3 |  |


From C/C(=C/CS)NO

| product | reaction energy (kJ/mol) | kind |
|---|---|---|
| C=C/C(C)=N/O.S | +17 ± 2 | loss of hydrogen sulfide |
| CC(=N)C1CS1.O | -123 ± 2 | loss of water |
| C/C(CCS)=[NH+]/[O-] | -20 ± 2 | [1,4] hydrogen shift |
| C[C@]1(O)N[C@H]1CS | -110 ± 2 |  |


From C1C2=C1SP2.CC1(S)C=CN1

| product | reaction energy (kJ/mol) | kind |
|---|---|---|
| CC1(S)C=C[NH+]1PC1=C([S-])C1 | -112 ± 3 |  |


From C=C=CPC(Br)OC=C

| product | reaction energy (kJ/mol) | kind |
|---|---|---|
| Br.C=C=C/P=C\OC=C | +64 ± 3 | loss of hydrogen bromide |
| C=C=C/P=C\Br.CC=O | +7 ± 3 | loss of acetaldehyde |
| C=C/C=P/C(Br)OC=C | -59 ± 3 | [1,3] hydrogen shift |
| C#CC.C=COC(=P)Br | +108 ± 3 |  |


From CNC(C)(C)C#CO

| product | reaction energy (kJ/mol) | kind |
|---|---|---|
| C[NH2+]C(C)(C)C#C[O-] | +33 ± 2 | [1,5] hydrogen shift |
| CNC(C)(C)C=C=O | -129 ± 2 |  |


From C=C1[C@H](C)OO[C@@]1([SiH3])CC

| product | reaction energy (kJ/mol) | kind |
|---|---|---|
| C=C=C(CC)O[SiH3].CC=O | -179 ± 3 | loss of acetaldehyde |
| C=C(C(C)=O)C(O)([SiH3])CC | -244 ± 3 |  |
| C=C.CC1=C([SiH3])OOC1C | +95 ± 3 | loss of ethylene |
| C=C(/C([SiH3])=C\C)C(C)OO | +46 ± 3 |  |


From CCC1=C=COCN1C

| product | reaction energy (kJ/mol) | kind |
|---|---|---|
| C=[N+](C)C(=C=C[O-])CC | +74 ± 3 | ring opening |
| C#C/C(CC)=N/C.C=O | +18 ± 3 | retro-[4+2] cycloaddition |
| C=C1C(C)=COCN1C | -191 ± 3 | [1,3] shift of a group |